Calculated reactions (gas phase, no zero-point energy; relative to separate molecules; closed-shell steps only)

# NCCC1OCCCC1=C=O
  O=C1NCC[C@H]2OCCC[C@@H]12   Ea = 184 ± 3 kJ/mol
  NCC/C=C(/C=O)CCC=O   Ea = 253 ± 3 kJ/mol
  NCC/C=C(\C=O)CCC=O   Ea = 261 ± 3 kJ/mol
  C=CCC(=C=O)C(O)CCN   Ea = 338 ± 3 kJ/mol
  CCCC(=C=O)C(=O)CCN   Ea = 388 ± 9 kJ/mol
  C=N.CC1OCCCC1=C=O   Ea = 441 ± 3 kJ/mol

# CCOC([SiH3])=C=S
  C/C=[O+]/C([SiH3])=C/[S-]   Ea = 155 ± 2 kJ/mol
  CC=O.[SiH3]C#CS   Ea = 195 ± 2 kJ/mol
  C=C.O=C([SiH3])C=S   Ea = 225 ± 2 kJ/mol
  [SiH3][C@]12OCC[C@H]1S2   Ea = 229 ± 2 kJ/mol

# CC12CN1SC(=O)O2
  CC1=[N+]([S-])C1.O=C=O   Ea = 150 ± 2 kJ/mol
  C=NC(C)=O.O=C=S   Ea = 203 ± 3 kJ/mol
  C=C1CNSC(=O)O1   Ea = 276 ± 3 kJ/mol
  CC1(OC(O)=S)C=N1   Ea = 342 ± 2 kJ/mol
  CC1C=NSC(=O)O1   Ea = 402 ± 2 kJ/mol

# BrC1CN=N1.N=C1CC(F)O1
  N[C@]1(N2CC(Br)=N2)C[C@H](F)O1   Ea = 146 ± 3 kJ/mol
  N[C@]1(N2N=C[C@@H]2Br)C[C@H](F)O1   Ea = 155 ± 3 kJ/mol

# C=CC1N=C1C
  C=C/C=N\[C]C   Ea = 195 ± 9 kJ/mol
  C=C=CC(C)=N   Ea = 199 ± 9 kJ/mol
  C=C=N/C=C\C   Ea = 227 ± 2 kJ/mol
  C=C1[C@H]2[C@@H](C)N12   Ea = 251 ± 2 kJ/mol
  C/C=C1N=C/1C   Ea = 323 ± 2 kJ/mol

# BC(=C=C(N)Cl)C(O)CC
  BC(=C=C=N)C(O)CC.Cl   Ea = 159 ± 3 kJ/mol
  BC#CC(N)Cl.C/C=C\O   Ea = 225 ± 3 kJ/mol
  BC1=C([C@H](N)Cl)O[C@H]1CC   Ea = 299 ± 3 kJ/mol
  BC(=C=C(N)Cl)/C=C/C.O   Ea = 304 ± 3 kJ/mol
  BC(=C=C(N)Cl)C=O.CC   Ea = 381 ± 3 kJ/mol

# C=C[C@]1(F)O[C@H]1F
  C=CC(F)C(=O)F   Ea = 209 ± 9 kJ/mol
  C/C=C(/F)C(=O)F   Ea = 231 ± 2 kJ/mol
  C=C=C(F)C(O)F   Ea = 257 ± 2 kJ/mol

# O=CN1CCOC1
  C1=NCCOCO1   Ea = 291 ± 2 kJ/mol
  C1=NCCO1.C=O   Ea = 308 ± 2 kJ/mol
  C1=NCOC1.C=O   Ea = 352 ± 2 kJ/mol
  C=CN(C=O)CO   Ea = 354 ± 2 kJ/mol
  O[C@H]1[C@@H]2OCCN12   Ea = 380 ± 2 kJ/mol
  COCCN=C=O   Ea = 386 ± 2 kJ/mol
  C=COC/N=C/O   Ea = 411 ± 2 kJ/mol